Calculated relative energies of isomers, kJ/mol (gas phase, electronic energies; best shapes found; ±2 kJ/mol)

isomer,energy
C=C/C(N)=N\C(=C)C#CCl,0
C=CC(=N)/N=C(\C)C#CCl,2
C#C/C(N)=N\C(C)C#CCl,77
C=C=C(N)/N=C(\C)C#CCl,94
CC1=C=C(Cl)CC2=C(N)N12,212

---

isomer,energy
O=C(O)CSC(=O)Br,0
O=C(Br)CSC(=O)O,9
O=C1CSC(O)(Br)O1,54
O=C(Br)OC(=O)CS,59

---

isomer,energy
CC1=C(C(=N)F)OCO1,0
C=C1OCO/C1=C(\N)F,47
NC1(F)CC2=C1OCO2,175

---

isomer,energy
CCC1(CF)CS1,0
FC1(CS)CCC1,16
CC/C(=C\S)CF,18
CC/C(=C/F)CS,21
CC/C(=C/S)CF,22
C/C=C(\CF)CS,25
C=CC(CF)CS,36
FCC1(S)CCC1,36
FCC1(CS)CC1,45

---

isomer,energy
CNC(=O)/C(=N/OC)NC,0
CNC1C(=O)NCN1OC,48
CNC1C(O)=NCN1OC,89
CNC1=C([O-])[NH2+]CN1OC,208
C/N=C/N(CN[C]O)OC,250

---

isomer,energy
CCOC(C)(C)CS,0
CCOCC(C)(C)S,1
CCOCC(C)CS,17